Easiest reactions found, calculated (gas phase, no zero-point energy; relative to separate molecules; machine-learned potential, ±0.8 kcal/mol)

Reactant: CN(C)/C=N/S.CN/C=C\S
Product: CN/C=C\SC(NS)N(C)C
Reaction energy: -9.0 kcal/mol
Barrier: 17.4 kcal/mol